Calculated relative energies of isomers, kcal/mol (electronic energies, gas phase; best shapes found; ±0.5 kcal/mol)

| isomer | energy |
|---|---|
| C/C=C/C(C)=N/C | 0.0 |
| C=C/C=C(/C)NC | 3.8 |
| C=N/C(C)=C/CC | 3.9 |
| C=N/C(C)=C\CC | 4.2 |
| CC1=CC(C)N1C | 16.0 |
| CC=C=C(C)NC | 18.1 |

| isomer | energy |
|---|---|
| C/C(Br)=C(C)\C=C\F | 0.0 |
| CC1=C[C@H](F)[C@@]1(C)Br | 1.4 |
| C=C(Br)/C(C)=C\CF | 3.8 |